Isomers by computed energy, eV (gas phase, no zero-point energy; best shapes found; ±0.02 eV)

O=C1OC(F)C=C1F < O=C/C=C(/F)C(=O)F < O=C1C(F)=CC1OF
0.00, 0.40, 4.82